Isomers, calculated energies in kcal/mol (gas phase, no zero-point energy; best shapes found)

N#CNNC#N  0.0
N#CNN=C=N  3.7 ± 0.4
N=C=NC1=NN1  26.6 ± 0.4
[NH-]C1=C=N[NH+]=N1  60.9 ± 2.3
N1=C(C2=NN2)N1  84.5 ± 0.4

COC(O)(C[N+](=O)[O-])[N+](=O)[O-]  0.0
O=[N+]([O-])CC1(O)OCON1O  1.2 ± 0.8
COC(O)(/C=[N+](/[O-])O)[N+](=O)[O-]  17.6 ± 0.8

CC(Br)N=C=S  0.0
CC(=N)C(=S)Br  14.4 ± 0.4
CC1(Br)SC1=N  20.7 ± 0.4
CC1(Br)NC1=S  32.2 ± 0.4
CC1(Br)N=C1S  33.7 ± 0.4
CC(=N)[C]SBr  36.8 ± 0.4

OC1CCOCC1  0.0
OC/C=C/CCO  14.5 ± 0.3
OC/C=C\CCO  15.0 ± 0.3
OCCC1CCO1  20.8 ± 0.3

C=CC(O)C(=O)OC  0.0
COC(=O)C1CCO1  13.0 ± 0.3
CO/C(O)=C1/CCO1  41.9 ± 0.3

COC(O)(Br)CS(C)(=O)=O  0.0
C=S(=O)(O)CC(O)(Br)OC  47.6 ± 0.7
COC(O)(Br)C=S(C)(=O)O  48.9 ± 0.7

CC(=O)c1c[nH]c(C)c1F  0.0
CC(=O)C1=C(F)C(C)N=C1  14.5 ± 0.7
CC(=O)C1=CN=C(C)C1F  17.7 ± 0.7
C=C/C(F)=C(\C=N)C(C)=O  31.3 ± 0.7

C=C(C)N(C)C(C)=O  0.0
C/N=C(\C)CC(C)=O  4.6 ± 0.6
C=C(C)O/C(C)=N/C  17.5 ± 0.6

O=[N+]1C([O-])=CCC1Cl  0.0
O=NC(=O)/C=C\CCl  1.9 ± 2.1
O=NC(=O)[C@@H]1C[C@@H]1Cl  9.1 ± 2.1
O=N/C(O)=C1\CC1Cl  20.6 ± 2.1
O=[NH+]/C([O-])=C1\CC1Cl  39.9 ± 2.1

C=C(S)/C(=N\O)C(C)=O  0.0
CC(=O)/C(N=O)=C(/C)S  8.4 ± 0.6
CC1(O)CC(=S)/C1=N\O  12.0 ± 0.6
C=C1SC1(NO)C(C)=O  17.7 ± 0.6